Lowest calculated barriers found (gas phase, no zero-point energy; products apart; ±3 kJ/mol)

reactant: C=C(C)OCN1NC1(O)CC
product: C=C(C)OCN(N)C(=O)CC
reaction energy: -119 kJ/mol
barrier: 195 kJ/mol

reactant: C=C(C)OCN1NC1(O)CC
product: C=C(C)OCNN/C(O)=C\C
reaction energy: -15 kJ/mol
barrier: 291 kJ/mol

reactant: C=C(C)OCN1NC1(O)CC
product: C=C(C)OCN1N=C1CC.O
reaction energy: 109 kJ/mol
barrier: 294 kJ/mol

reactant: C=C(C)OCN1NC1(O)CC
product: C=C(C)[OH+][CH2-].CCC1(O)N=N1
reaction energy: 433 kJ/mol
barrier: 412 kJ/mol

reactant: C=C(C)OCN1NC1(O)CC
product: C=C(C)OCN1NC1=O.CC
reaction energy: 74 kJ/mol
barrier: 412 kJ/mol

reactant: C=C(C)OCN1NC1(O)CC
product: C[C@@H]1C[C@H](C)OCN2N[C@]12O
reaction energy: -65 kJ/mol
barrier: 473 kJ/mol